Isomers, calculated energies in kcal/mol (gas phase, electronic energies; best shapes found; ±0.5 kcal/mol)

| isomer | energy |
|---|---|
| NC1CC=CCC1 | 0 |
| C/C=C\CCC=N | 17 |
| C=CCCCC=N | 18 |
| C=CCC/C=C\N | 19 |
| C=CCC/C=C/N | 20 |

---

| isomer | energy |
|---|---|
| OC1C=CCCC1 | 0 |
| CCC/C=C\C=O | 10 |
| C1CC[C@H]2O[C@H]2C1 | 11 |
| C=CCCCC=O | 12 |
| C=CCC/C=C/O | 21 |